[4+2] cycloaddition: 10 computed examples (gas phase, electronic energies; relative to separate molecules; closed-shell steps only; from a machine-learned potential)

(barrier, reaction energy; eV)
CON1C=CO1.O/C=C/C(O)=S | CON1O[C@@H]2SC(O)=C[C@H](O)[C@@H]21 | 0.50 ± 0.04 | -1.41 ± 0.04
C=C(Cl)C(=N)O.O=C=C(O)C=O | C=C(Cl)C1(O)NC(=O)C(O)=CO1 | 0.50 ± 0.04 | -1.62 ± 0.04
C#CON=C=N.C/C=C/C=S | CC1C=CSC=C1ON=C=N | 0.58 ± 0.03 | -3.04 ± 0.03
C=NSCN=S.OC=C=C=S | OC1C#CSCN1SCN=S | 0.82 ± 0.09 | 0.30 ± 0.09
C=C/C(C)=C/Cl.FC1C=CON1 | CC1=CC[C@@H]2ON[C@@H](F)[C@@H]2[C@@H]1Cl | 1.03 ± 0.04 | -1.68 ± 0.04
C=C(Cl)C(=N)O.O=C=C(O)C=O | N=C(O)C1(Cl)CC(=O)C(O)=CO1 | 1.05 ± 0.04 | -1.66 ± 0.04
C=C1OC1=C.C=CC1=CC1Cl | C=C1O[C@@]12CCC=C1[C@@H](Cl)[C@H]12 | 1.07 ± 0.03 | -2.13 ± 0.03
C#CC(=C)C#C.PC1=CCC1 | C#CC1=C=C[C@@H]2CC[C@]2(P)C1 | 1.16 ± 0.03 | -1.22 ± 0.03
F/C=C1/C=CS1.NC(F)OC=O | N[C@@H](F)O[C@H]1O[C@H](F)C2=C[C@@H]1S2 | 1.85 ± 0.04 | 1.15 ± 0.04
C=C(F)OC.NC1=NCC1=O | COC1(F)COC2=C(N)N1C2 | 3.16 ± 0.03 | 2.45 ± 0.03